Loss of ammonia, calculated reaction energy (electronic energies, gas phase; products apart; closed-shell steps only; machine-learned potential, ±0.7 kcal/mol)

(reaction energy; kcal/mol)
C[C@@H](N)[C@@H](CCl)CCN | C=CC(CCl)CCN.N | 16
N=C=CCCN | C=CC=C=N.N | 11
C[C@@]1(N)CCCC[C@@]1(C)P | C=C1CCCCC1(C)P.N | 14
CCC1(CN)CCCC1=O | CCC1=CC(=O)CCC1.N | 5
C[C@@](N)(O)[C@](C)(F)NN | CC(=O)C(C)(F)NN.N | 13
CCN/C=C(\C)C(C)(N)O | CCN/C=C(\C)C(C)=O.N | 1